Calculated reaction energies (gas phase, no zero-point energy; reactants and products apart; from a machine-learned potential, ±0.6 kcal/mol)

From C=P.COc1ccc(CC(=O)Cl)cc1

| product | reaction energy (kcal/mol) |
|---|---|
| COC1=C[C@@H]2PC[C@H]1C=C2CC(=O)Cl | -11 |
| COc1ccc(/C=C(\Cl)OPC)cc1 | -16 |
| C=PC(O)(Cl)Cc1ccc(OC)cc1 | -8 |
| CO[C@]1(C=P)C=C[C@H](CC(=O)Cl)C=C1 | +12 |

From C=P.O=CCC(=O)Cl

| product | reaction energy (kcal/mol) |
|---|---|
| CPO/C=C\C(=O)Cl | -31 |
| C=C(Cl)OPCC=O | -15 |
| O=C/C=C(\Cl)OCP | +2 |

From C=P.O=C(Cl)CC1CC1

| product | reaction energy (kcal/mol) |
|---|---|
| CPO/C(Cl)=C\C1CC1 | -17 |
| CPO/C(Cl)=C/C1CC1 | -17 |
| C=PCl.O=CCC1CC1 | -10 |
| C=PC(=O)CC1CC1.Cl | +1 |
| ClC1(C2CC2)CCPO1 | -38 |

From C=P.N#CCC(=O)Cl

| product | reaction energy (kcal/mol) |
|---|---|
| CPN=C=CC(=O)Cl | -20 |
| C=C=NPCC(=O)Cl | -11 |
| C=P/N=C/CC(=O)Cl | -17 |

From C=P.O=C(Cl)CBr

| product | reaction energy (kcal/mol) |
|---|---|
| O=C(CBr)CPCl | -41 |
| CPO/C(Cl)=C/Br | -16 |
| PCO/C(Cl)=C/Br | +5 |
| ClC1(CBr)CPO1 | -24 |
| C=PCl.O=CCBr | -13 |
| C=POC(Cl)CBr | -23 |

From C=P.O=C(Cl)Cc1ccc(C(F)(F)F)cc1

| product | reaction energy (kcal/mol) |
|---|---|
| O=C(Cl)CC1=C[C@@H]2PC[C@H]1C=C2C(F)(F)F | -10 |
| FC(F)(F)c1ccc(/C=C(\Cl)OCP)cc1 | +4 |

From C=P.O=C(Cl)COC(F)(F)F

| product | reaction energy (kcal/mol) |
|---|---|
| O=C(COC(F)(F)F)CPCl | -40 |
| FC(F)(F)O/C=C(\Cl)OCP | +5 |
| C=PCl.O=CCOC(F)(F)F | -13 |
| C=POC(Cl)COC(F)(F)F | -23 |

From C=P.CC(C)CC(=O)Cl

| product | reaction energy (kcal/mol) |
|---|---|
| CPO/C(Cl)=C\C(C)C | -16 |
| CC(C)CC(=O)CPCl | -38 |
| C=PCl.CC(C)CC=O | -10 |
| CC(C)/C=C(/Cl)OCP | +7 |
| C=PC(=O)CC(C)C.Cl | +1 |
| C=POC(Cl)CC(C)C | -20 |

From C=P.CC(=O)Cl

| product | reaction energy (kcal/mol) |
|---|---|
| CC(=O)CPCl | -38 |
| C=C(Cl)OPC | -13 |
| CC(=O)PCCl | -17 |
| C=C(Cl)OCP | +8 |
| CC1(Cl)CPO1 | -21 |
| CC1(Cl)OCP1 | -1 |

From C#CCC(=O)Cl.C=P

| product | reaction energy (kcal/mol) |
|---|---|
| CPC=C=CC(=O)Cl | -37 |
| C#C/C=C(/Cl)OPC | -20 |
| C#CCC=O.C=PCl | -13 |
| C#CCC(=O)P=C.Cl | -1 |
| C#CC(PC)C(=O)Cl | -29 |

From C=P.CC(=O)CCC(=O)Cl

| product | reaction energy (kcal/mol) |
|---|---|
| CPO/C(C)=C\CC(=O)Cl | -22 |
| C=C(CCC(=O)Cl)OPC | -22 |
| CPO/C(Cl)=C\CC(C)=O | -15 |
| C=PC(O)(Cl)CCC(C)=O | -7 |

From C=P.O=C(Cl)CF

| product | reaction energy (kcal/mol) |
|---|---|
| O=C(CF)CPCl | -40 |
| CPO/C(Cl)=C\F | -15 |
| O=C(CF)PCCl | -19 |
| C=PCl.O=CCF | -12 |
| F/C=C(\Cl)OCP | +6 |
| FCC1(Cl)CPO1 | -25 |
| F/C=C(/Cl)OCP | +7 |